Easiest reactions found, calculated (gas phase, no zero-point energy; products apart, ions in contact; closed-shell steps only)

reaction, barrier, reaction energy (kJ/mol)
ClC1CCO1>>C1=COC1.Cl,196 ± 2,+110 ± 1
ClC1CCO1>>C=C.O=CCl,267 ± 2,+14 ± 2
ClC1CCO1>>C=CCl.C=O,276 ± 9,+60 ± 1
ClC1CCO1>>O=CCCCl,280 ± 2,-75 ± 1
ClC1CCO1>>ClC1COC1,325 ± 2,+20 ± 1
ClC1CCO1>>OC/C=C/Cl,378 ± 1,-21 ± 1
ClC1CCO1>>C1=C[OH+]C1.[Cl-],386 ± 1,+324 ± 1
O=C(O)CC1CCO1>>O=C(O)/C=C\CCO,229 ± 1,-35 ± 1
O=C(O)CC1CCO1>>C=C.O=CCC(=O)O,269 ± 1,+37 ± 1
O=C(O)CC1CCO1>>C=CCC(=O)O.C=O,280 ± 1,+53 ± 1
O=C(O)CC1CCO1>>OC(O)=CC1CCO1,309 ± 1,+84 ± 1
O=C(O)CC1CCO1>>CC1CCO1.O=C=O,319 ± 1,-22 ± 1
O=C(O)CC1CCO1>>O.O=C=CC1CCO1,327 ± 1,+156 ± 1
OCC1CCO1>>C=CCO.C=O,256 ± 1,+61 ± 1
OCC1CCO1>>C=C.O=CCO,275 ± 1,+32 ± 1
OCC1CCO1>>OC/C=C/CO,377 ± 1,-22 ± 1
C=CCC1CCO1>>C=C/C=C/CCO,253 ± 1,-55 ± 1
C=CCC1CCO1>>C=CCC=C.C=O,264 ± 1,+53 ± 1
C=CCC1CCO1>>C=C.C=CCC=O,271 ± 1,+31 ± 1
C=CCC1CCO1>>C=CC/C=C/CO,367 ± 1,-31 ± 1
C=CCC1CCO1>>C=C/C=C/OCC,379 ± 1,-29 ± 1
C=C(C)C1CCO1>>C=CC(=C)C.C=O,229 ± 8,+34 ± 1
C=C(C)C1CCO1>>C=C.C=C(C)C=O,263 ± 1,+12 ± 1
C=C(C)C1CCO1>>C=C(C)/C=C/CO,367 ± 1,-51 ± 1
C=C(C)C1CCO1>>C=CC(O)C(=C)C,391 ± 1,-34 ± 1
O=[N+]([O-])C1CCO1>>C1=COC1.O=NO,195 ± 2,+106 ± 2
O=[N+]([O-])C1CCO1>>O=NOC1CCO1,210 ± 2,-12 ± 2
O=[N+]([O-])C1CCO1>>C=C.O=C[N+](=O)[O-],262 ± 2,+53 ± 2
O=[N+]([O-])C1CCO1>>[O-]/[N+](O)=C1/CCO1,281 ± 2,+70 ± 2
OB(O)C1CCO1>>OCCC1OB1O,218 ± 2,+85 ± 2
OB(O)C1CCO1>>C=CB(O)O.C=O,245 ± 2,+38 ± 2
OB(O)C1CCO1>>C=C.O=CB(O)O,269 ± 2,+44 ± 2
OB(O)C1CCO1>>CCOC1OB1O,357 ± 2,+105 ± 2
OB(O)C1CCO1>>OC/C=C/B(O)O,379 ± 2,-50 ± 2
OB(O)C1CCO1>>C=CC(O)B(O)O,392 ± 2,-45 ± 2
FC(F)(F)C1CCO1>>C=C.O=CC(F)(F)F,291 ± 3,+65 ± 2
FC(F)(F)C1CCO1>>C=CC(F)(F)F.C=O,314 ± 3,+50 ± 2
FC(F)(F)C1CCO1>>FC1CCOC1(F)F,335 ± 2,-73 ± 2
FC(F)(F)C1CCO1>>F.FC(F)=C1CCO1,350 ± 2,+146 ± 2
FC(F)(F)C1CCO1>>C=CC(O)C(F)(F)F,387 ± 2,-37 ± 2